Loss of water, calculated reaction energy and barrier (electronic energies, gas phase; products apart, ions in contact; closed-shell steps only; from a machine-learned potential)

(reaction energy, barrier; kJ/mol)
CC(C)(CN)C[OH2+] → C[C+](C)CCN.O: -4 ± 2, 53 ± 2
C#COC(O)O → C#COC=O.O: 22 ± 1, 192 ± 1
CCN(O)C(C)CO → C/C=N/C(C)CO.O: -120 ± 2, 250 ± 2
CC[C@H](C)[C@@H](C)P(C)O → C=P[C@H](C)[C@@H](C)CC.O: 155 ± 3, 280 ± 3